Calculated reactions, lowest barriers found (gas phase, electronic energies; products apart; closed-shell steps only; ±0.6 kcal/mol)

Start: C=C1CNC1NC
  C=CCN/C=N/C   Ea = 53.6 kcal/mol, ΔE = -19.2 kcal/mol
  C=N.CC1=CNC1   Ea = 57.0 kcal/mol, ΔE = 19.8 kcal/mol
  C=C(C=N)CNC   Ea = 57.6 kcal/mol, ΔE = -16.1 kcal/mol
  C=C1C=NC1.CN   Ea = 58.2 kcal/mol, ΔE = 16.6 kcal/mol  (loss of methylamine)
  CN/C=C(\C)C=N   Ea = 67.1 kcal/mol, ΔE = -25.3 kcal/mol
  CN[C@@H]1N2C[C@@]12C   Ea = 79.9 kcal/mol, ΔE = 11.1 kcal/mol

Start: OCC1(O)CC=CP1O
  C=CCP(O)C(=O)CO   Ea = 61.5 kcal/mol, ΔE = 10.2 kcal/mol
  C=CCC(O)(CO)P=O   Ea = 63.3 kcal/mol, ΔE = 19.9 kcal/mol
  O.OCc1cccp1O   Ea = 67.2 kcal/mol, ΔE = 13.2 kcal/mol  (loss of water)
  O=C(CO)CC/C=P\O   Ea = 68.1 kcal/mol, ΔE = 6.3 kcal/mol
  OC[C@@]1(O)CC[C@@H]2OP21   Ea = 71.2 kcal/mol, ΔE = 15.8 kcal/mol
  OC[C@@]1(O)CC[C@H]2OP21   Ea = 71.5 kcal/mol, ΔE = 14.4 kcal/mol
  C/C=C\P(O)C(=O)CO   Ea = 90.5 kcal/mol, ΔE = 9.9 kcal/mol
  C=O.OC1CC=CP1O   Ea = 97.7 kcal/mol, ΔE = 25.1 kcal/mol  (loss of formaldehyde)

Start: CC1=C(N)C(C)BO1
  BO/C(C)=C(/N)C=C   Ea = 42.6 kcal/mol, ΔE = 26.1 kcal/mol
  C=C1OBC(C)C1=N.[H][H]   Ea = 67.2 kcal/mol, ΔE = 31.7 kcal/mol  (loss of hydrogen)
  C[C@@H]1BO[C@@H](C)C1=N   Ea = 71.1 kcal/mol, ΔE = -3.5 kcal/mol  ([1,3] hydrogen shift)
  C=C=C(N)C(C)BO   Ea = 81.5 kcal/mol, ΔE = 23.4 kcal/mol